Calculated start, saddle point and product (gas phase, no zero-point energy; ±3 kJ/mol)

C[C@@H]1C[C@]2(S)CCNN1S2 → C[C@@H]1C[C@]([S-])(S)CC[NH+]=N1 (ring opening)

22
reactant, positions in Å
C 0.916 1.466 -1.675
C 0.062 1.441 -0.425
C 0.708 0.757 0.816
C -0.371 -0.124 1.474
S -0.351 -0.149 3.283
C -0.396 -1.528 0.870
C -0.331 -1.458 -0.661
N -1.143 -0.431 -1.328
N -1.267 0.828 -0.659
S -1.926 0.681 0.939
H 1.821 2.042 -1.482
H 1.204 0.468 -1.995
H 0.371 1.938 -2.489
H -0.175 2.465 -0.141
H 1.044 1.509 1.526
H 1.570 0.147 0.537
H 0.617 -1.068 3.397
H 0.474 -2.095 1.217
H -1.293 -2.038 1.218
H 0.707 -1.294 -0.952
H -0.626 -2.414 -1.092
H -2.091 -0.751 -1.467

22
transition state, 171 kJ/mol above the reactant
C 1.294 1.359 -1.565
C 0.131 1.372 -0.571
C 0.497 0.751 0.799
C -0.560 -0.137 1.487
S -0.188 -0.249 3.271
C -0.525 -1.544 0.884
C -0.541 -1.437 -0.636
N -1.370 -0.329 -1.140
N -1.076 0.888 -1.244
S -2.259 0.484 1.355
H 2.145 1.866 -1.115
H 1.604 0.344 -1.818
H 1.024 1.880 -2.481
H -0.131 2.413 -0.398
H 0.712 1.585 1.464
H 1.424 0.175 0.705
H 1.081 -0.690 3.159
H 0.387 -2.078 1.170
H -1.385 -2.101 1.246
H 0.462 -1.261 -1.016
H -0.934 -2.336 -1.106
H -2.271 -0.564 -1.539

22
product, 151 kJ/mol relative to the reactant
C 1.432 1.466 -1.492
C 0.187 1.339 -0.628
C 0.520 0.685 0.740
C -0.535 -0.190 1.453
S -0.253 -0.218 3.249
C -0.482 -1.602 0.880
C -0.734 -1.461 -0.611
N -1.499 -0.218 -0.958
N -0.922 0.834 -1.445
S -2.251 0.347 1.222
H 2.213 2.003 -0.952
H 1.818 0.481 -1.757
H 1.208 2.006 -2.410
H -0.166 2.349 -0.397
H 0.774 1.508 1.406
H 1.426 0.076 0.638
H 1.015 -0.658 3.186
H 0.499 -2.055 1.047
H -1.240 -2.211 1.362
H 0.197 -1.394 -1.171
H -1.317 -2.286 -1.013
H -2.370 -0.411 -1.436

Bond lengths, start to saddle to product (Å; atoms in order): N9–S10 1.73, 2.88, 3.02


C[C@@]12C[C@@H](F)C[C@@H]1OC[C@H]2S → C[C@@]12C=CC[C@@H]1OC[C@H]2S.F (loss of hydrogen fluoride)

24
reactant, positions in Å
C 1.410 -0.598 -1.007
C 0.355 0.101 -0.161
C -0.205 1.343 -0.880
C -1.562 0.915 -1.411
F -1.370 0.191 -2.596
C -2.102 -0.029 -0.358
C -0.878 -0.828 0.073
O -0.929 -1.155 1.462
C 0.358 -0.912 2.002
C 0.808 0.355 1.293
S 2.516 0.845 1.600
H 2.266 0.055 -1.175
H 0.985 -0.863 -1.973
H 1.761 -1.516 -0.532
H 0.439 1.692 -1.686
H -0.346 2.170 -0.182
H -2.226 1.742 -1.659
H -2.453 0.552 0.497
H -2.925 -0.635 -0.730
H -0.776 -1.748 -0.507
H 1.044 -1.741 1.787
H 0.268 -0.798 3.078
H 0.227 1.183 1.702
H 3.094 -0.259 1.110

24
transition state, 248 kJ/mol above the reactant
C 1.539 -0.577 -0.891
C 0.392 0.080 -0.139
C -0.176 1.272 -0.883
C -1.575 1.165 -0.982
F -1.450 0.643 -2.885
C -2.078 -0.101 -0.388
C -0.823 -0.883 0.021
O -0.904 -1.259 1.398
C 0.317 -0.909 2.028
C 0.725 0.381 1.340
S 2.373 0.988 1.744
H 2.356 0.127 -1.049
H 1.188 -0.919 -1.865
H 1.930 -1.443 -0.353
H -0.398 0.941 -2.094
H 0.326 2.231 -0.889
H -2.232 1.976 -1.257
H -2.636 0.160 0.516
H -2.745 -0.632 -1.059
H -0.695 -1.778 -0.589
H 1.077 -1.685 1.879
H 0.134 -0.793 3.093
H 0.065 1.176 1.692
H 3.049 -0.100 1.356

24
product, 32 kJ/mol relative to the reactant
C 1.424 -0.398 -0.958
C 0.358 0.154 -0.021
C -0.350 1.356 -0.588
C -1.657 1.143 -0.778
F -0.719 0.430 -3.592
C -2.066 -0.261 -0.424
C -0.807 -0.857 0.209
O -0.985 -0.964 1.619
C 0.295 -0.774 2.191
C 0.852 0.421 1.430
S 2.598 0.765 1.718
H 2.200 0.341 -1.149
H 0.975 -0.682 -1.910
H 1.894 -1.287 -0.534
H -0.779 0.794 -2.741
H 0.164 2.291 -0.773
H -2.355 1.885 -1.143
H -2.888 -0.290 0.290
H -2.379 -0.814 -1.312
H -0.557 -1.842 -0.197
H 0.929 -1.656 2.039
H 0.177 -0.596 3.256
H 0.354 1.316 1.805
H 3.077 -0.415 1.307

Bond lengths, start to saddle to product (Å; atoms in order): C3–H15 1.09, 1.27, 2.27; C4–F5 1.40, 1.98, 3.05; F5–H15 2.52, 1.35, 0.93


NCOC[C@@H]1C[C@H]1C(O)=S → NCOC[C@@H]1C[C@H]1C(=O)S ([1,3] hydrogen shift)

21
reactant, positions in Å
N 2.963 1.050 1.791
C 2.579 0.083 0.805
O 1.168 0.047 0.769
C 0.697 -0.827 -0.229
C -0.797 -0.808 -0.209
C -1.553 -1.068 -1.463
C -1.482 0.345 -0.917
C -2.674 0.948 -0.317
O -3.453 0.047 0.298
S -3.043 2.535 -0.370
H 2.924 1.991 1.427
H 3.893 0.873 2.136
H 2.939 0.304 -0.210
H 2.972 -0.895 1.101
H 1.065 -1.844 -0.047
H 1.059 -0.515 -1.218
H -1.260 -1.126 0.714
H -0.997 -1.253 -2.371
H -2.503 -1.572 -1.382
H -0.842 1.047 -1.425
H -4.198 0.537 0.669

21
transition state, 118 kJ/mol above the reactant
N 2.977 1.039 1.779
C 2.593 0.073 0.793
O 1.183 0.038 0.754
C 0.716 -0.846 -0.238
C -0.779 -0.850 -0.211
C -1.533 -1.112 -1.462
C -1.488 0.299 -0.901
C -2.702 0.802 -0.270
O -3.516 0.039 0.342
S -3.254 2.407 -0.220
H 2.945 1.980 1.416
H 3.903 0.858 2.132
H 2.957 0.292 -0.222
H 2.986 -0.905 1.090
H 1.095 -1.860 -0.054
H 1.070 -0.536 -1.231
H -1.238 -1.176 0.711
H -0.978 -1.274 -2.373
H -2.480 -1.623 -1.380
H -0.873 1.028 -1.402
H -4.127 1.225 0.502

21
product, -10 kJ/mol relative to the reactant
N 2.936 1.100 1.773
C 2.593 0.124 0.781
O 1.185 0.038 0.732
C 0.757 -0.839 -0.284
C -0.731 -0.951 -0.230
C -1.494 -1.198 -1.482
C -1.544 0.170 -0.836
C -2.800 0.528 -0.141
O -3.521 -0.269 0.406
S -3.150 2.277 -0.197
H 2.896 2.039 1.408
H 3.856 0.935 2.151
H 2.957 0.362 -0.230
H 3.017 -0.841 1.078
H 1.212 -1.829 -0.149
H 1.070 -0.466 -1.269
H -1.147 -1.367 0.677
H -0.948 -1.269 -2.412
H -2.396 -1.785 -1.409
H -1.001 0.978 -1.305
H -4.292 2.160 0.489

Changing bonds at start, saddle and product (Å; atoms numbered as listed): O9–H21 0.97, 1.34, 2.55; S10–H21 2.53, 1.64, 1.34